Loss of acetylene, calculated (gas phase, no zero-point energy; products apart; closed-shell steps only; ±0.6 kcal/mol)

(barrier, reaction energy; kcal/mol)
C#C[C@@H](N)[C@@H](C)CNC → C#C.CNCC(C)C=N: 77, 22
C#CC1CC(=O)C(C)=N1 → C#C.CC1=NC=CC1=O: 103, 30
C=CO/C(C=C)=C/NC → C#C.C=CC(=O)CNC: 65, 24
C=CC(C)(N)C(=N)SC → C#C.CS/C(N)=C(\C)N: 69, 41
C#C[C@@](N)([C@H](C)N)[C@H](N)F → C#C.C[C@H](N)C(=N)[C@H](N)F: 85, 25
C=CC(Br)(CN)C(=C)OC → C#C.CO/C(C)=C(\Br)CN: 75, 42
C=CO/C(C)=C(/C)N=C → C#C.C=NC(C)C(C)=O: 64, 20